Computed activation energies (gas phase, electronic energies)

reactant: C/C([O:3][CH:2](O)/C(O)=[CH:1]/C)=[CH:4]\P
product: CC(=[O:3])[C@H:4](P)[C@@H:1](C)/C(O)=[CH:2]/O
bonds: broken C2–O3; formed C1–C4
barrier: 127 ± 3 kJ/mol

reactant: C/C=C(\O)[CH:1]([OH:2])[O:3]/C(C)=[CH:4]/P
product: C/C=C(\O)[CH:1]=[O:2].CC(=[O:3])[CH2:4]P
bonds: broken C1–O3, O2–H5; formed C4–H5
barrier: 128 ± 3 kJ/mol

reactant: C/[CH:1]=[C:2](\O)C(O)O/C([CH3:3])=[CH:4]/P
product: C[CH2:1][C@:2]1(O)[C@@H](O)OC(=[CH2:3])[C@@H:4]1P
bonds: broken C3–H5; formed C1–H5, C2–C4
barrier: 221 ± 3 kJ/mol

reactant: C/C(=C\P)OC(/[C:2](O)=[CH:1]/C)[OH:3]
product: C/C(=C\P)O[C@H]1[C@@:2](O)([CH2:1]C)[O:3]1
bonds: broken O3–H4; formed C1–H4, C2–O3
barrier: 242 ± 3 kJ/mol

reactant: C/C=C(\O)C(O)[O:1]/[C:2](=C/P)[CH3:3]
product: C/C=C(\O)C(O)[OH:1].PC=[C:2]=[CH2:3]
bonds: broken O1–C2, C3–H4; formed O1–H4
barrier: 352 ± 3 kJ/mol

* * *

reactant: C[C@@:1]1(C#CCl)[NH:2][C@@:3]2(C)C[C@@H:4]12
product: C/[C:1](C#CCl)=[CH:4]\C[C:3](C)=[NH:2]
bonds: broken C1–N2, C3–C4
barrier: 195 ± 9 kJ/mol

reactant: C[C@]12C[C@H]1[C@@:2](C#CCl)([CH3:1])[NH:3]2
product: C[C@]1([NH2:3])C[C@H]1[C:2](C#CCl)=[CH2:1]
bonds: broken C1–H4, C2–N3; formed N3–H4
barrier: 301 ± 3 kJ/mol

reactant: C[C@]12C[C@H]1[C@:1](C)([C:2]#CCl)[NH:3]2
product: C[C@]12C[C@H]1[C:1](C)=[N:3]2.ClC#[CH:2]
bonds: broken C1–C2, N3–H4; formed C2–H4
barrier: 309 ± 3 kJ/mol

reactant: C[C@]12C[C@H]1[C@](C)([C:1]#[C:2]Cl)[NH:3]2
product: C[C@]12C[C@H]1[C@]1(C)/[C:1](=[CH:2]\Cl)[N:3]21
bonds: broken N3–H4; formed C1–N3, C2–H4
barrier: 315 ± 3 kJ/mol